Calculated reactions and barriers (gas phase, electronic energies; products apart; machine-learned potential)

reactant: CCC(/C(=C\C=[CH2:1])OC)=[CH2:2]
product: CCC1=C(OC)C=C[CH2:1][CH2:2]1
bonds: formed C1–C2
barrier: 32.1 ± 0.4 kcal/mol
reaction energy: -16.7 ± 0.4 kcal/mol

reactant: C=[CH:1]/C=C(/OC)C(CC)=[CH2:2]
product: C=[C:1]=C/C(OC)=C(/CC)[CH3:2]
bonds: broken C1–H3; formed C2–H3
barrier: 45.6 ± 0.5 kcal/mol
reaction energy: 15.3 ± 0.4 kcal/mol

reactant: CC[C:3](/[C:2](=C\C=[CH2:1])OC)=[CH2:4]
product: CC[C@:3]12[CH2:1]C=C[C@@:2]1(OC)[CH2:4]2
bonds: formed C1–C3, C2–C4
barrier: 51.3 ± 2.0 kcal/mol
reaction energy: -3.8 ± 0.4 kcal/mol

reactant: C=C/C=[C:1](\C(CC)=[CH2:4])[O:2][CH3:3]
product: C=CC=[C:1]=C(CC)[CH3:4].[O:2]=[CH2:3]
bonds: broken C1–O2, C3–H5; formed C4–H5
barrier: 62.4 ± 0.4 kcal/mol
reaction energy: 24.5 ± 0.4 kcal/mol